Calculated start, saddle point and product (gas phase, electronic energies; ±0.6 kcal/mol)

C/C=C(\C)CC(F)S → C=C(C)CC.FC=S

19
reactant, positions in Å
C 0.279 -0.213 2.677
C 0.511 -0.554 1.239
C 0.296 0.222 0.170
C -0.233 1.626 0.224
C 0.621 -0.294 -1.204
C -0.530 -0.233 -2.193
F -0.050 -0.689 -3.414
S -1.991 -1.151 -1.698
H -0.231 0.737 2.807
H -0.325 -0.984 3.156
H 1.225 -0.168 3.219
H 0.913 -1.545 1.056
H -0.294 2.011 1.237
H -1.232 1.681 -0.215
H 0.412 2.293 -0.352
H 1.430 0.298 -1.643
H 0.963 -1.329 -1.153
H -0.872 0.788 -2.356
H -1.335 -2.155 -1.103

19
transition state, 39 kcal/mol above the reactant
C 0.383 -1.858 -1.467
C -0.389 -1.091 -0.413
C -0.356 0.353 -0.418
C 0.736 1.073 -1.130
C -1.073 0.992 0.591
C -0.040 0.834 2.187
F -1.065 1.159 3.047
S 0.718 -0.644 2.416
H -0.033 -1.695 -2.461
H 1.432 -1.564 -1.485
H 0.344 -2.924 -1.260
H -1.394 -1.477 -0.250
H 0.620 2.152 -1.055
H 0.784 0.788 -2.180
H 1.694 0.794 -0.679
H -1.946 0.482 0.980
H -1.158 2.070 0.566
H 0.581 1.714 2.052
H 0.104 -1.260 0.636

19
product, 18 kcal/mol relative to the reactant
C -0.075 -1.772 -1.776
C -0.339 -1.179 -0.394
C -0.305 0.323 -0.378
C 1.005 0.970 -0.718
C -1.386 1.044 -0.068
C 0.409 0.882 2.807
F -0.741 1.127 3.427
S 1.275 -0.434 3.049
H -0.802 -1.403 -2.499
H 0.920 -1.517 -2.137
H -0.145 -2.859 -1.747
H -1.310 -1.517 -0.029
H 0.951 2.053 -0.611
H 1.302 0.748 -1.744
H 1.797 0.591 -0.069
H -2.324 0.569 0.184
H -1.359 2.126 -0.063
H 0.658 1.699 2.141
H 0.414 -1.555 0.305

Bond lengths, start to saddle to product (Å; atoms in order): C5–C6 1.52, 1.91, 3.39; S8–H19 1.34, 1.98, 3.09; C2–H19 3.39, 1.17, 1.09